Isomers by computed energy, kcal/mol (gas phase, electronic energies; best shapes found; ±0.6 kcal/mol)

C=CC(=C)C(C)(F)N=C < C[C@]1(F)NC[C@@H]2CC=C21 < C=NC(C)(F)C1=CCC1 < CN1C(=C2CC2)C1(C)F
0.0, 5.9, 7.3, 42.7

C[C@H]1[C@@H]2SBN[C@]12C < C[C@@H]1BN[C@@]1(C)C=S < C[C@]12BN[C@@]1(C)[C@H]2S
0.0, 32.7, 46.8